Calculated reaction path (gas phase, no zero-point energy; machine-learned potential, ±0.6 kcal/mol)

CC(=S)OC(=O)C=O → CC(=O)SC(=O)C=O ([1,3] shift of a group)

Start (Å)
C 0.385 -0.991 -1.806
C 0.265 -0.723 -0.346
S 1.325 -1.139 0.811
O -0.900 -0.089 -0.078
C -1.013 0.467 1.188
O -1.962 0.263 1.873
C 0.037 1.517 1.537
O 0.583 2.178 0.696
H 0.463 -0.039 -2.329
H 1.256 -1.601 -2.011
H -0.518 -1.489 -2.156
H 0.158 1.670 2.617

Saddle point (Å), 15.1 kcal/mol above the start
C 0.391 -1.012 -1.907
C 0.053 -0.624 -0.511
S 0.953 -1.035 0.863
O -0.960 0.082 -0.275
C -0.655 0.229 1.493
O -1.509 -0.193 2.192
C -0.015 1.615 1.593
O 0.402 2.256 0.673
H 0.787 -0.132 -2.412
H 1.134 -1.803 -1.930
H -0.514 -1.323 -2.424
H 0.015 1.960 2.639

Product (Å), -5.3 kcal/mol from the start
C 0.397 -0.948 -1.992
C -0.187 -0.453 -0.704
S 0.696 -1.041 0.750
O -1.157 0.251 -0.615
C -0.074 0.054 1.944
O -0.291 -0.278 3.077
C -0.292 1.516 1.540
O 0.533 2.133 0.925
H 1.298 -0.373 -2.205
H 0.679 -1.997 -1.910
H -0.325 -0.808 -2.791
H -1.196 1.964 1.975

Bond lengths, start to saddle to product (Å; atoms in order): O4-C5 1.39, 1.80, 2.79; S3-C5 2.86, 2.14, 1.79


COC[C@H](NO)[C@@H](C)F → COCC(=N)C(C)F.O (loss of water)

Start (Å)
C -1.620 -0.714 -2.281
O -0.628 -0.353 -1.345
C -1.200 0.066 -0.126
C -0.120 0.596 0.799
N 0.743 1.567 0.121
O 0.700 2.811 0.833
C 0.723 -0.497 1.443
C 1.669 -1.228 0.528
F 1.482 0.124 2.442
H -2.226 -1.547 -1.912
H -1.113 -1.014 -3.193
H -2.280 0.133 -2.495
H -1.923 0.868 -0.317
H -1.739 -0.762 0.351
H -0.629 1.115 1.613
H 0.348 1.792 -0.783
H 1.573 2.852 1.229
H 0.058 -1.194 1.960
H 1.113 -1.768 -0.236
H 2.261 -1.933 1.108
H 2.328 -0.515 0.040

Saddle point (Å), 57.4 kcal/mol above the start
C -1.879 -0.991 -2.146
O -0.754 -0.567 -1.408
C -1.141 0.123 -0.229
C 0.080 0.552 0.527
N 0.840 1.591 0.029
O 0.151 2.785 1.308
C 0.879 -0.512 1.238
C 1.976 -1.137 0.412
F 1.474 0.072 2.369
H -2.497 -1.681 -1.563
H -1.514 -1.497 -3.033
H -2.497 -0.138 -2.446
H -1.743 1.001 -0.498
H -1.763 -0.529 0.394
H -0.253 1.529 1.395
H 0.336 2.092 -0.701
H 0.911 2.837 1.906
H 0.192 -1.272 1.612
H 1.538 -1.620 -0.461
H 2.521 -1.874 0.998
H 2.663 -0.362 0.077

Product (Å), -33.5 kcal/mol from the start
C -1.901 -1.802 -1.970
O -0.909 -1.104 -1.246
C -1.450 -0.001 -0.563
C -0.381 0.620 0.299
N -0.232 1.869 0.471
O 2.300 2.826 1.682
C 0.540 -0.341 1.020
C 1.848 -0.518 0.283
F 0.806 0.155 2.290
H -2.662 -2.206 -1.298
H -1.406 -2.618 -2.488
H -2.383 -1.150 -2.703
H -1.844 0.743 -1.263
H -2.273 -0.325 0.089
H 1.415 2.597 1.364
H -0.900 2.403 -0.080
H 2.430 2.229 2.419
H 0.032 -1.296 1.153
H 1.661 -0.918 -0.711
H 2.484 -1.208 0.832
H 2.347 0.446 0.200

Bond lengths, start to saddle to product (Å; atoms in order): C4-H15 1.09, 1.35, 2.88; N5-O6 1.43, 1.88, 2.96; O6-H15 2.29, 1.32, 0.97


CNCS/C(F)=C/Cl → C=NC.FC(=S)CCl

Start (Å)
C 1.600 -0.454 -1.219
N 1.237 0.686 -0.392
C 1.075 0.393 0.990
S -0.239 -0.852 1.434
C -1.614 0.077 0.925
F -1.895 1.171 1.647
C -2.381 -0.251 -0.116
Cl -3.788 0.631 -0.541
H 2.552 -0.851 -0.871
H 1.726 -0.126 -2.248
H 0.864 -1.262 -1.188
H 0.417 1.152 -0.757
H 1.985 -0.050 1.392
H 0.843 1.299 1.544
H -2.153 -1.111 -0.721

Saddle point (Å), 31.0 kcal/mol above the start
C 1.312 -0.506 -1.372
N 0.809 0.550 -0.503
C 1.328 0.675 0.667
S -0.382 -1.071 2.006
C -1.476 -0.055 1.311
F -2.000 0.943 2.032
C -1.723 0.009 -0.075
Cl -2.939 1.105 -0.692
H 2.362 -0.701 -1.169
H 1.188 -0.210 -2.409
H 0.744 -1.419 -1.188
H -0.442 0.532 -0.431
H 2.217 0.123 0.956
H 0.929 1.418 1.343
H -1.700 -0.937 -0.597

Product (Å), 8.7 kcal/mol from the start
C 1.905 -0.700 -0.746
N 1.048 0.376 -0.281
C 1.559 1.210 0.524
S -1.370 -1.797 1.473
C -1.669 -0.329 0.905
F -1.478 0.761 1.646
C -2.161 0.030 -0.458
Cl -3.745 0.840 -0.342
H 2.914 -0.653 -0.324
H 1.967 -0.656 -1.831
H 1.447 -1.652 -0.481
H -1.456 0.718 -0.916
H 2.597 1.148 0.863
H 0.948 2.021 0.904
H -2.279 -0.863 -1.058

Changing bonds at start, saddle and product (Å; atoms numbered as listed): N2-H12 1.01, 1.25, 2.61; C3-S4 1.86, 2.79, 4.30; C7-H12 3.19, 1.43, 1.09